Easiest reactions found, calculated (electronic energies, gas phase; reactants and products apart; machine-learned potential)

# CC(=O)O.[SiH3]C1CO1
* C[C@H](O)O[SiH2][C@H]1CO1, ΔE = -124 ± 2 kJ/mol, Ea = 152 ± 3 kJ/mol
* C[C@H](O)O[SiH2][C@@H]1CO1, ΔE = -119 ± 2 kJ/mol, Ea = 152 ± 2 kJ/mol
* CC=O.O[SiH2]C1CO1, ΔE = -67 ± 2 kJ/mol, Ea = 183 ± 2 kJ/mol
* C=COC(C)(O)O[SiH3], ΔE = -153 ± 2 kJ/mol, Ea = 227 ± 2 kJ/mol

# CC(C)C1CO1.[N-]=[N+]=N
* C=O.CC(C)/C=N/N=N, ΔE = 4 ± 3 kJ/mol, Ea = 225 ± 3 kJ/mol
* CC(C)C1OCN1N=N, ΔE = -36 ± 3 kJ/mol, Ea = 237 ± 3 kJ/mol

# C1OC12CP2
* O=C1CPC1, ΔE = -173 ± 1 kJ/mol, Ea = 154 ± 8 kJ/mol
* C=C1COP1, ΔE = -104 ± 1 kJ/mol, Ea = 213 ± 2 kJ/mol
* P/C=C1\CO1, ΔE = -3 ± 1 kJ/mol, Ea = 222 ± 1 kJ/mol
* OCC1=PC1, ΔE = -49 ± 1 kJ/mol, Ea = 225 ± 2 kJ/mol
* C=C1OCP1, ΔE = -62 ± 1 kJ/mol, Ea = 251 ± 2 kJ/mol
* OCC1=CP1, ΔE = -18 ± 1 kJ/mol, Ea = 298 ± 1 kJ/mol
* C/P=C1\CO1, ΔE = -22 ± 1 kJ/mol, Ea = 302 ± 9 kJ/mol

# C=C1CCC1OCN
* CC1=CCC1.NC=O, ΔE = -38 ± 2 kJ/mol, Ea = 214 ± 2 kJ/mol
* C=C1CCC1O.C=N, ΔE = 75 ± 2 kJ/mol, Ea = 238 ± 2 kJ/mol
* C[C@]12CC[C@H]1OCN2, ΔE = -74 ± 2 kJ/mol, Ea = 248 ± 2 kJ/mol
* C=C(C=O)CCCN, ΔE = -96 ± 2 kJ/mol, Ea = 311 ± 2 kJ/mol
* C=C/C(C)=C/OCN, ΔE = -49 ± 2 kJ/mol, Ea = 322 ± 2 kJ/mol
* C[C@]12C[C@H]1[C@@H]2OCN, ΔE = 72 ± 2 kJ/mol, Ea = 380 ± 3 kJ/mol

# N[C@H]1CO[C@]1(Cl)C=O
* NC1COC(Cl)=CO1, ΔE = -22 ± 2 kJ/mol, Ea = 205 ± 9 kJ/mol
* N=CCO/C(Cl)=C/O, ΔE = 38 ± 2 kJ/mol, Ea = 212 ± 2 kJ/mol
* C=CN.O=CC(=O)Cl, ΔE = 16 ± 2 kJ/mol, Ea = 242 ± 3 kJ/mol
* C=O.N/C=C(\Cl)C=O, ΔE = 13 ± 2 kJ/mol, Ea = 245 ± 9 kJ/mol
* N[C@]1(Cl)CO[C@H]1C=O, ΔE = 12 ± 2 kJ/mol, Ea = 268 ± 2 kJ/mol
* N=CCOC(Cl)C=O, ΔE = 8 ± 2 kJ/mol, Ea = 369 ± 2 kJ/mol

# N.NCC1CO1
* NCC(N)CO, ΔE = -122 ± 2 kJ/mol, Ea = 215 ± 2 kJ/mol
* NCC(O)CN, ΔE = -119 ± 2 kJ/mol, Ea = 216 ± 2 kJ/mol

# CC(C)(C)[C@H]1O[C@@H]1F
* CC(C)(C)C(F)C=O, ΔE = -62 ± 2 kJ/mol, Ea = 228 ± 2 kJ/mol
* CC=C(C)C.O=CF, ΔE = -25 ± 2 kJ/mol, Ea = 251 ± 2 kJ/mol
* CC(C)(C)C(=O)CF, ΔE = -69 ± 2 kJ/mol, Ea = 273 ± 9 kJ/mol

# CC1=C[C@H]2C[C@]1(Cl)C=N2
* C#N.CC1=C(Cl)CC=C1, ΔE = 17 ± 3 kJ/mol, Ea = 119 ± 3 kJ/mol
* CC1=C(Cl)C=N[C@@H]2C[C@H]12, ΔE = 0 ± 3 kJ/mol, Ea = 221 ± 9 kJ/mol
* CC1=C[C@H]2C[C@]1(Cl)[C]N2, ΔE = 129 ± 3 kJ/mol, Ea = 307 ± 3 kJ/mol